Substitution at carbon: 11 computed examples (gas phase, electronic energies; relative to separate molecules; products apart, ions in contact; closed-shell steps only)

barrier, reaction energy in kcal/mol
CCN=C=S.N>>CC[NH3+].N#C[S-]  64 ± 1  0 ± 1
NO.OCCN=C=S>>N#C[S-].OCC[NH2+]O  65 ± 1  -3 ± 1
C=C1[C]NO1.O=C=C(F)S>>C=C1ON/C1=C(/F)S.[C-]#[O+]  8 ± 1  -69 ± 1
C=[N+](C)[O-].FC(F)(F)OCN=C=S>>C=[N+](C)OCN=C=S.[O-]C(F)(F)F  37 ± 1  +11 ± 1
CN=C=S.CNC>>C[NH+](C)C.N#C[S-]  59 ± 1  -12 ± 1
C=[N+](C)[O-].O=CCN=C=S>>C=N[O-].C[S+]=C=NCC=O  66 ± 2  +58 ± 2
C=C(C)/N=C/Br.N[C@@H]1C[C@]1(N)S>>C=C(C)/N=C/[NH2+][C@@H]1C[C@]1(N)S.[Br-]  18 ± 1  -18 ± 1
C=[N+](C)[O-].[SiH3]CN=C=S>>C=[N+](C)OC[SiH3].N#C[S-]  59 ± 1  +10 ± 1
N.S=C=NCC1CCC1>>N#C[S-].[NH3+]CC1CCC1  65 ± 1  +1 ± 1
C=[N+](C)[O-].S=C=NCC1CC1>>C=N[O-].C[S+]=C=NCC1CC1  70 ± 2  +61 ± 2
CCCN=C=S.CN>>CCC[NH2+]C.N#C[S-]  60 ± 1  -7 ± 1